Computed activation energies (electronic energies, gas phase; from a machine-learned potential, ±3 kJ/mol)

Reactant: C=C=CC(N)(O)NCC
Product: C=C=CC(=N)NCC.O
Barrier: 161 kJ/mol

Reactant: C=C=CC(N)(O)NCC
Product: C=C=CC(=O)NCC.N
Barrier: 167 kJ/mol

Reactant: C=C=CC(N)(O)NCC
Product: C#CC.CCNC(N)=O
Barrier: 176 kJ/mol

Reactant: C=C=CC(N)(O)NCC
Product: C=C=C.CCNC(N)=O
Barrier: 219 kJ/mol

Reactant: C=C=CC(N)(O)NCC
Product: C=C=C/C(O)=N\CC.N
Barrier: 226 kJ/mol